Easiest reactions found, calculated (electronic energies, gas phase; products apart)

**ONPC/C(F)=C1\CCO1**

| product | barrier (kcal/mol) | reaction energy (kcal/mol) |
|---|---|---|
| C=C(F)C1CCO1.ON=P | 38 ± 1 | 24 ± 1 |
| N=[PH](O)C/C(F)=C1\CCO1 | 55 ± 2 | -54 ± 1 |
| F[C@]1([C@H]2CCO2)CPNO1 | 62 ± 1 | -23 ± 1 |
| F.ONPC=C=C1CCO1 | 70 ± 1 | 26 ± 1 |